Computed reactions, easiest found (gas phase, electronic energies; reactants and products apart; closed-shell steps only; machine-learned potential)

C=CC(S)NN.S=COCCl
* C=C[C@H](NN)S[C@@H](S)OCCl, ΔE = -44 ± 3 kJ/mol   barrier 151 ± 3 kJ/mol  (addition)
* NN[C@H](S)[C@H](CCCl)SC=O, ΔE = -156 ± 3 kJ/mol   barrier 212 ± 3 kJ/mol
* C=CC(S)NNSCOCCl, ΔE = -5 ± 3 kJ/mol   barrier 217 ± 9 kJ/mol  (addition)
* C=CC(NN)SC=S.OCCl, ΔE = -12 ± 3 kJ/mol   barrier 223 ± 3 kJ/mol

---

CCOC(C)C(O)(S)S
* CCOC(C)C(=S)S.O, ΔE = +13 ± 3 kJ/mol   barrier 158 ± 3 kJ/mol  (loss of water)
* CCOC(C)C(O)=S.S, ΔE = +18 ± 3 kJ/mol   barrier 169 ± 3 kJ/mol  (loss of hydrogen sulfide)
* CCOC(C)C(=O)S.S, ΔE = +1 ± 3 kJ/mol   barrier 174 ± 3 kJ/mol  (loss of hydrogen sulfide)
* C=CC(O)(S)S.CCO, ΔE = +89 ± 3 kJ/mol   barrier 296 ± 3 kJ/mol  (loss of ethanol)
* CCOC(C)=C(S)S.O, ΔE = +46 ± 3 kJ/mol   barrier 297 ± 3 kJ/mol  (loss of water)
* CCOC(S)(S)C(C)O, ΔE = -7 ± 3 kJ/mol   barrier 323 ± 3 kJ/mol
* C[CH-][OH+]CC.O=C(S)S, ΔE = +375 ± 3 kJ/mol   barrier 338 ± 3 kJ/mol

---

CC1=C([SiH3])CNC1
* C=C([SiH3])C(C)C=N, ΔE = +38 ± 2 kJ/mol   barrier 265 ± 2 kJ/mol
* CC1([SiH3])C=CNC1, ΔE = +4 ± 2 kJ/mol   barrier 292 ± 2 kJ/mol

---

C=NC(C)(CC)COC
* C/N=C(\C)COC.C=C, ΔE = +101 ± 3 kJ/mol   barrier 233 ± 3 kJ/mol  (loss of ethylene)
* CC[C@]1(C)NC[C@H]1OC, ΔE = +11 ± 3 kJ/mol   barrier 279 ± 3 kJ/mol
* C=C(CC)COC.C=N, ΔE = +92 ± 3 kJ/mol   barrier 283 ± 3 kJ/mol
* C/C=C(\C)COC.C=N, ΔE = +86 ± 3 kJ/mol   barrier 293 ± 3 kJ/mol
* C=NC(C)(C)CC.C=O, ΔE = +35 ± 3 kJ/mol   barrier 376 ± 9 kJ/mol  (loss of formaldehyde)
* COCC1(C)CCCN1, ΔE = -54 ± 3 kJ/mol   barrier 397 ± 3 kJ/mol

---

C=CC/C(CCl)=C(/C)S
* C=CCC(=C)C(C)=S.Cl, ΔE = +55 ± 3 kJ/mol   barrier 197 ± 3 kJ/mol  (loss of hydrogen chloride)
* CC1=C(CCl)CC(C)S1, ΔE = -98 ± 3 kJ/mol   barrier 223 ± 3 kJ/mol
* CC1=C(CCl)CCCS1, ΔE = -92 ± 3 kJ/mol   barrier 258 ± 3 kJ/mol

---

C=C/C(=C/N)SCN
* NCSC1=CCC1N, ΔE = +55 ± 2 kJ/mol   barrier 165 ± 2 kJ/mol  (ring closure (ring of 4))
* C=CC(=S)CN.C=N, ΔE = +115 ± 2 kJ/mol   barrier 184 ± 2 kJ/mol
* C/C=C1/SCNC1N, ΔE = -33 ± 2 kJ/mol   barrier 232 ± 2 kJ/mol
* CC1NCS/C1=C\N, ΔE = -52 ± 2 kJ/mol   barrier 259 ± 2 kJ/mol